Loss of chloride, calculated reaction energy (gas phase, electronic energies; products in contact; closed-shell steps only; ±0.7 kcal/mol)

(reaction energy; kcal/mol)
CCO[C@]1(C)CNNC[C@H]1Cl → CCOC1(C)C=CN[NH2+]C1.[Cl-]: 41.7
CC(C)(Cl)C(N)S → CC1(C)[NH2+]C1S.[Cl-]: 47.0
CC(=N)C[C@](C)(Cl)[C@H](N)O → CC(=[NH2+])C/C(C)=C(\N)O.[Cl-]: 4.6
CC/C(=N\N)N(C)C(C)Cl → C=C/[N+](C)=C(/CC)NN.[Cl-]: 13.8
O=C1C=C(Cl)C([O-])(F)O1 → O=C=CC(=O)C(=O)F.[Cl-]: 5.4
CCC(Cl)(CN)OC → CCC(=O)C[NH2+]C.[Cl-]: -1.4